Computed activation energies (gas phase, electronic energies; relative to separate molecules; ±3 kJ/mol)

reaction, barrier (kJ/mol)
C#CCc1ccc[nH]1.Cl >> C#CCC1(Cl)C=CCN1  72
C#CCc1ccc[nH]1.Cl >> C#CC[C@@H]1C=C[C@@H](Cl)N1  102
C#CCc1ccc[nH]1.Cl >> C#CCC1=CCC(Cl)N1  107
C#CCc1ccc[nH]1.Cl >> C=C(Cl)Cc1ccc[nH]1  142
C#CCc1ccc[nH]1.Cl >> Cl/C=C/Cc1ccc[nH]1  197
COCc1ccc[nH]1.Cl >> COCC1(Cl)C=CCN1  71
COCc1ccc[nH]1.Cl >> COCC1(Cl)CC=CN1  83
COCc1ccc[nH]1.Cl >> COCC1=NCC=C1.Cl  83
COCc1ccc[nH]1.Cl >> COC[C@@H]1C=C[C@@H](Cl)N1  103
COCc1ccc[nH]1.Cl >> COC[C@@H]1NC=C[C@H]1Cl  119
COCc1ccc[nH]1.Cl >> COCC1=CCC(Cl)N1  123
Cl.c1c[nH]c(C2CC2)c1 >> ClC1(C2CC2)CC=CN1  81
Cl.c1c[nH]c(C2CC2)c1 >> ClC1CC=C(C2CC2)N1  96
Cl.c1c[nH]c(C2CC2)c1 >> Cl[C@@H]1C=C[C@@H](C2CC2)N1  101
Cl.c1c[nH]c(C2CC2)c1 >> Cl[C@@H]1C=CN[C@H]1C1CC1  125
Cl.FCc1ccc[nH]1 >> FCC1(Cl)C=CCN1  84
Cl.FCc1ccc[nH]1 >> FC[C@@H]1C=C[C@@H](Cl)N1  103
Cl.FCc1ccc[nH]1 >> FCC1=CCC(Cl)N1  114
C#N.OCCc1ccc[nH]1 >> OCC[C@@]12C=C[C@@H](C=N1)N2  132
C#N.OCCc1ccc[nH]1 >> OCC[C@@]12C=C[C@@H](N=C1)N2  158
C#N.OCCc1ccc[nH]1 >> N=CC1C=CN/C1=C/CO  177
C#N.OCCc1ccc[nH]1 >> N=CC1C=NC(CCO)=C1  202
C#N.OCCc1ccc[nH]1 >> N=CC1C=CN=C1CCO  203
C#N.OCCc1ccc[nH]1 >> C=NC1C=CN=C1CCO  277
C#N.OCCc1ccc[nH]1 >> N=Cn1cccc1CCO  281
C#N.CC(=O)c1ccc[nH]1 >> CC(=O)[C@@]12C=C[C@@H](C=N1)N2  167
C#N.CC(=O)c1ccc[nH]1 >> C=C(OC=N)c1ccc[nH]1  171
C#N.CC(=O)c1ccc[nH]1 >> C/C(O)=C1\NC=CC1C#N  193
C#N.CC(=O)c1ccc[nH]1 >> CC(=O)C1(C#N)C=CCN1  210
C#N.CC(=O)c1ccc[nH]1 >> CC(=O)C1=NC=CC1C=N  215
C#N.CC(=O)c1ccc[nH]1 >> CC(=O)[C@@H]1C=C[C@@H](C#N)N1  218
C#N.CC(=O)c1ccc[nH]1 >> CC(=O)C1=CC(C=N)C=N1  222
C#N.CC(=O)c1ccc[nH]1 >> CC(=O)c1cccn1C=N  305
C#N.O=C(O)c1ccc[nH]1 >> N=COC(=O)c1ccc[nH]1  96
C#N.O=C(O)c1ccc[nH]1 >> O=C(O)[C@@]12C=C[C@@H](C=N1)N2  173
C#N.O=C(O)c1ccc[nH]1 >> N#C[C@@H]1C=C[C@@H](C(=O)O)N1  218
C#N.O=C(O)c1ccc[nH]1 >> N=CC1C=NC(C(=O)O)=C1  225
C#N.O=C(O)c1ccc[nH]1 >> N=Cn1cccc1C(=O)O  297
C#N.O=C(O)c1ccc[nH]1 >> C=NC1C=NC(C(=O)O)=C1  297
C#N.Nc1ccc(-c2ccc[nH]2)cc1 >> N[C@]12C=C[C@](c3ccc[nH]3)(C=C1)C=N2  175
C#N.Nc1ccc(-c2ccc[nH]2)cc1 >> NC1=C[C@@H]2C=N[C@H]1C=C2c1ccc[nH]1  184
C#N.Nc1ccc(-c2ccc[nH]2)cc1 >> N#CC1C=CN/C1=C1\C=CC(N)=CC1  250
C#N.CP(C)c1ccc[nH]1 >> CP(C)[C@@]12C=C[C@@H](C=N1)N2  152
C#N.CP(C)c1ccc[nH]1 >> CP(C)[C@@]12C=C[C@@H](N=C1)N2  163
C#N.CP(C)c1ccc[nH]1 >> CP(C)C1(C#N)C=CCN1  180
C#N.CP(C)c1ccc[nH]1 >> CP(C)C1=NC=CC1C=N  215
C#N.CP(C)c1ccc[nH]1 >> CP(C)C1=CC(C=N)C=N1  218
C#N.CP(C)c1ccc[nH]1 >> C=NC1C=CN=C1P(C)C  278
C#N.CP(C)c1ccc[nH]1 >> CP(C)c1cccn1C=N  285
C#N.C=C(C)c1ccc[nH]1 >> C=C(CC=N)c1ccc[nH]1  136
C#N.C=C(C)c1ccc[nH]1 >> CC1=C2NC=CC2C=NC1  146
C#N.C=C(C)c1ccc[nH]1 >> C=C(C)[C@@]12C=C[C@@H](C=N1)N2  150
C#N.C=C(C)c1ccc[nH]1 >> C=C(C)[C@@]12C=C[C@@H](N=C1)N2  161
C#N.C=C(C)c1ccc[nH]1 >> C=C(C)C1=CC(C=N)C=N1  201
C#N.C=C(C)c1ccc[nH]1 >> C=C(C)C1=NC=CC1C=N  202
C#N.Oc1ccc[nH]1 >> N=CC1C=CNC1=O  76
C#N.Oc1ccc[nH]1 >> C=NC1C=CNC1=O  158
C#N.Oc1ccc[nH]1 >> N#C[C@@H]1C=C[C@@H](O)N1  190
C#N.Oc1ccc[nH]1 >> N=CC1C=CN=C1O  191
C#N.Oc1ccc[nH]1 >> N=CC1C=NC(O)=C1  192
C#N.Oc1ccc[nH]1 >> N=Cn1cccc1O  279
C#Cc1ccc[nH]1.C#N >> C#C[C@@]12C=C[C@@H](C=N1)N2  164
C#Cc1ccc[nH]1.C#N >> C#C[C@@]12C=C[C@@H](N=C1)N2  164
C#Cc1ccc[nH]1.C#N >> C1=CN=CC2C=CNC=12  172
C#Cc1ccc[nH]1.C#N >> N#CC=C=C1CC=CN1  193
C#Cc1ccc[nH]1.C#N >> C#CC1=NC=CC1C=N  207
C#Cc1ccc[nH]1.C#N >> C#C[C@@H]1C=C[C@@H](C#N)N1  208
C#Cc1ccc[nH]1.C#N >> C#CC1=CC(C=N)C=N1  209
C#Cc1ccc[nH]1.C#N >> C=C=C1NC=CC1C#N  228